Easiest reactions found, calculated (gas phase, no zero-point energy; relative to separate molecules; products apart, ions in contact; closed-shell steps only)

Start: C=C=CNCN.NC/C(O)=C\Cl
* C=C/C=N/CN.NC/C(O)=C\Cl, barrier 20.7 ± 0.9 kcal/mol, ΔE -19.4 ± 0.9 kcal/mol
* C=C=CN(CN)C(O)(CN)CCl, barrier 47.9 ± 0.8 kcal/mol, ΔE -18.3 ± 0.8 kcal/mol  (addition)

* * *

Start: C=C(C)P(C)C(C)(Cl)CBr
* C=C(C)P(C)/C(C)=C/Br.Cl, barrier 53.6 ± 0.7 kcal/mol, ΔE 15.9 ± 0.7 kcal/mol  (loss of hydrogen chloride)
* C=C(C)P(C)/C(C)=C\Br.Cl, barrier 53.9 ± 0.7 kcal/mol, ΔE 19.3 ± 0.7 kcal/mol  (loss of hydrogen chloride)
* C=C(Cl)CBr.CP=C(C)C, barrier 54.5 ± 0.7 kcal/mol, ΔE 27.9 ± 0.7 kcal/mol
* C=C(C)P(C)C(=C)CBr.Cl, barrier 55.1 ± 0.8 kcal/mol, ΔE 18.5 ± 0.7 kcal/mol  (loss of hydrogen chloride)
* C/C(Cl)=C/Br.CP=C(C)C, barrier 57.2 ± 0.7 kcal/mol, ΔE 27.1 ± 0.7 kcal/mol
* C=C(C)P(C)C(Cl)(Br)CC, barrier 71.5 ± 0.8 kcal/mol, ΔE 3.0 ± 0.7 kcal/mol

* * *

Start: O=C1CCC2=C(C2)O1
* C=C1CC1=O.C=C=O, barrier 50.8 ± 0.4 kcal/mol, ΔE 23.5 ± 0.3 kcal/mol  (retro-[4+2] cycloaddition)
* O=C=C1CCC(=O)C1, barrier 61.9 ± 0.5 kcal/mol, ΔE -47.5 ± 0.3 kcal/mol
* O=C=CCC1CC1=O, barrier 64.7 ± 0.3 kcal/mol, ΔE -7.7 ± 0.4 kcal/mol
* O=CC/C=C1/CC1=O, barrier 66.4 ± 0.3 kcal/mol, ΔE 0.3 ± 0.3 kcal/mol

* * *

Start: CO[N+](=O)OC(C)(C)C
* CON=O.C[O+]=C(C)C, barrier 41.6 ± 0.6 kcal/mol, ΔE -31.3 ± 0.6 kcal/mol

* * *

Start: CC(N)(SN)SCCl
* CC(=[NH2+])SN.[S-]CCl, barrier 37.4 ± 0.7 kcal/mol, ΔE 23.9 ± 0.6 kcal/mol  (dissociation)
* CC1(N)SCNS1.Cl, barrier 42.3 ± 0.6 kcal/mol, ΔE 3.8 ± 0.6 kcal/mol  (loss of hydrogen chloride)

* * *

Start: OC1=CCCCCO1
* O=C=CCCCCO, barrier 42.6 ± 0.3 kcal/mol, ΔE 9.9 ± 0.3 kcal/mol
* C=CCCCC(=O)O, barrier 43.5 ± 0.3 kcal/mol, ΔE -17.0 ± 0.3 kcal/mol
* O=C1CCCCCO1, barrier 47.8 ± 0.3 kcal/mol, ΔE -21.1 ± 0.3 kcal/mol  ([1,3] hydrogen shift)
* O=C(O)C1CCCC1, barrier 55.8 ± 2.0 kcal/mol, ΔE -32.9 ± 0.3 kcal/mol  ([1,3] shift of a group)
* C=CCCC=C(O)O, barrier 68.6 ± 0.3 kcal/mol, ΔE 8.9 ± 0.3 kcal/mol
* C=CCOC(O)C=C, barrier 72.5 ± 0.3 kcal/mol, ΔE 22.8 ± 0.3 kcal/mol
* OC#CCCCCO, barrier 108.2 ± 0.5 kcal/mol, ΔE 39.3 ± 0.3 kcal/mol

* * *

Start: P[C@@H]1C[C@@]12CO2
* CC1(C=P)CO1, barrier 51.3 ± 2.1 kcal/mol, ΔE -20.3 ± 0.4 kcal/mol

* * *

Start: C=C(CC)CN(C)C(=O)CC
* C=C(CC)CO/C(CC)=N/C, barrier 60.0 ± 0.8 kcal/mol, ΔE 18.6 ± 0.8 kcal/mol  ([3,3] sigmatropic shift)
* CC[C@@H]1C[C@@H](C)C(=O)N(C)C1, barrier 102.9 ± 0.8 kcal/mol, ΔE -19.6 ± 0.8 kcal/mol

* * *

Start: N=NC1=NS1.O=NC1=C(F)SN1
* N=N[C@@]12ON=C3NS[C@]3(F)N1S2, barrier 7.0 ± 0.9 kcal/mol, ΔE -47.9 ± 0.8 kcal/mol  ([4+2] cycloaddition)
* O=N[C@@]12NN=C3SN3[C@]1(F)SN2, barrier 27.5 ± 1.0 kcal/mol, ΔE -35.7 ± 1.0 kcal/mol  ([4+2] cycloaddition)
* FC12SNC1=NONN2C1=NS1, barrier 32.7 ± 0.9 kcal/mol, ΔE -12.1 ± 0.9 kcal/mol  ([4+2] cycloaddition)

* * *

Start: C=C[C@@]1(N)C[C@H](O)CC[Si@@H]1O
* C=C[C@@]1(N)C=CCC[Si@@H]1O.O, barrier 74.9 ± 0.8 kcal/mol, ΔE 16.4 ± 0.8 kcal/mol  (loss of water)
* C=C[C@](C)(N)[Si@@H](O)CCC=O, barrier 94.6 ± 0.8 kcal/mol, ΔE 10.3 ± 0.8 kcal/mol
* C=C[C@@](N)(CC=O)[Si@@H](O)CC, barrier 96.7 ± 0.8 kcal/mol, ΔE 11.8 ± 0.8 kcal/mol
* N[C@@]12CC[C@@H](C[Si@@H]1O)[C@@H](O)C2, barrier 115.7 ± 0.8 kcal/mol, ΔE -12.9 ± 0.8 kcal/mol

* * *

Start: C=C(C)C(=O)S
* C=C(C)C(O)=S, barrier 30.7 ± 0.4 kcal/mol, ΔE 1.2 ± 0.4 kcal/mol  ([1,3] hydrogen shift)
* CC1(C)SC1=O, barrier 52.0 ± 2.0 kcal/mol, ΔE 5.5 ± 0.4 kcal/mol
* CC1=C(S)OC1, barrier 58.7 ± 0.4 kcal/mol, ΔE 33.9 ± 0.4 kcal/mol  (ring closure (ring of 4))
* C=CC.O=C=S, barrier 63.6 ± 0.4 kcal/mol, ΔE -3.5 ± 0.4 kcal/mol  (loss of propene)
* C=C1CC1(O)S, barrier 71.9 ± 2.0 kcal/mol, ΔE 41.9 ± 0.4 kcal/mol

* * *

Start: C=C1CC[C@@]1(O)[C@H](O)S
* C=C1CCC1(O)C=S.O, barrier 40.7 ± 0.6 kcal/mol, ΔE 12.0 ± 0.6 kcal/mol  (loss of water)
* CC1=C(O)CC1.O=CS, barrier 44.3 ± 0.6 kcal/mol, ΔE 9.5 ± 0.6 kcal/mol
* C=C1CCC1(O)C=O.S, barrier 49.4 ± 0.6 kcal/mol, ΔE 11.7 ± 0.6 kcal/mol  (loss of hydrogen sulfide)
* C=C1CC/C1=C(/O)S.O, barrier 75.5 ± 0.6 kcal/mol, ΔE 11.9 ± 0.6 kcal/mol  (loss of water)
* C=C(CC)C(=O)C(O)S, barrier 77.8 ± 0.6 kcal/mol, ΔE -17.4 ± 0.6 kcal/mol